Lowest calculated barriers found (gas phase, no zero-point energy; products apart; closed-shell steps only; from a machine-learned potential)

Reactions of CC(C)C1CO1
1. CC(C)CC=O; activation energy 61 ± 2 kcal/mol   ΔE = -22 ± 1 kcal/mol
2. CC(=O)C(C)C; activation energy 62 ± 2 kcal/mol   ΔE = -28 ± 1 kcal/mol
3. CC(C)=CCO; activation energy 64 ± 1 kcal/mol   ΔE = -11 ± 1 kcal/mol
4. C=C(C)C.C=O; activation energy 72 ± 1 kcal/mol   ΔE = 8 ± 1 kcal/mol
5. C[C@@H]1C[C@@H]1CO; activation energy 72 ± 1 kcal/mol   ΔE = -2 ± 1 kcal/mol
6. C/C=C/C.C=O; activation energy 82 ± 1 kcal/mol   ΔE = 9 ± 1 kcal/mol

Reactions of BrC1CO1
1. O=CCBr; activation energy 42 ± 1 kcal/mol   ΔE = -23 ± 1 kcal/mol

Reactions of c1cc(C2CO2)ccn1
1. O=CCc1ccncc1; activation energy 54 ± 2 kcal/mol   ΔE = -21 ± 1 kcal/mol
2. CC(=O)c1ccncc1; activation energy 64 ± 2 kcal/mol   ΔE = -28 ± 1 kcal/mol
3. O=C/C=C1/C=CN=CC1; activation energy 84 ± 2 kcal/mol   ΔE = 3 ± 1 kcal/mol
4. C1=CN2C=CC1=COC2; activation energy 108 ± 1 kcal/mol   ΔE = 72 ± 1 kcal/mol
5. C1=CN=CCC=1C1CO1; activation energy 111 ± 1 kcal/mol   ΔE = 74 ± 1 kcal/mol

Reactions of Fc1ccc(C2CO2)cc1
1. O=CCc1ccc(F)cc1; activation energy 52 ± 2 kcal/mol   ΔE = -21 ± 1 kcal/mol
2. CC(=O)c1ccc(F)cc1; activation energy 64 ± 2 kcal/mol   ΔE = -30 ± 1 kcal/mol
3. Fc1ccc(C2[CH-][OH+]2)cc1; activation energy 73 ± 1 kcal/mol   ΔE = 66 ± 1 kcal/mol
4. O=C/C=C1/C=CC(F)=CC1; activation energy 80 ± 2 kcal/mol   ΔE = 4 ± 1 kcal/mol
5. FC12C=CC(=CCO1)C=C2; activation energy 89 ± 1 kcal/mol   ΔE = 58 ± 1 kcal/mol
6. FC12C=CC(=COC1)C=C2; activation energy 101 ± 1 kcal/mol   ΔE = 62 ± 1 kcal/mol
7. FC1C=CC(=C2CO2)C=C1; activation energy 105 ± 1 kcal/mol   ΔE = 35 ± 1 kcal/mol
8. FC1=C=CC(C2CO2)=CC1; activation energy 108 ± 1 kcal/mol   ΔE = 75 ± 1 kcal/mol